Easiest reactions found, calculated (gas phase, electronic energies; relative to separate molecules; from a machine-learned potential, ±0.8 kcal/mol)

reaction, barrier, reaction energy (kcal/mol)
C=C(Br)C#N.O=C(S)CCS -> N#CC(Br)COC(=S)CCS | 36.3 | -11.1
C=C(Br)C#N.O=C(S)CCS -> CC(Br)(C#N)OC(=S)CCS | 37.3 | -7.8
C=C(Br)C#N.O=C(S)CCS -> C=C(Br)C(=N)O/C(S)=C\CS | 42.0 | +7.1
C=C(Br)C#N.O=C(S)CCS -> N=C=C(Br)CSC(=O)CCS | 46.9 | -0.4
C=C(Br)C#N.O=C(S)CCS -> SCCC1(S)N=C=C(Br)CO1 | 51.7 | +42.8